Partners for N#C/C=C/C(F)(F)F: lowest calculated barriers found (gas phase, no zero-point energy; relative to separate molecules; closed-shell steps only)

| partner | products | barrier (kJ/mol) | reaction energy (kJ/mol) |
|---|---|---|---|
| methylborane | CBC(CC#N)C(F)(F)F | 3 ± 3 | -157 ± 3 |
| ozone | N#C[C@H]1OOO[C@@H]1C(F)(F)F | 35 ± 3 | -196 ± 3 |
| hydrogen sulfide | N#CC(S)CC(F)(F)F | 190 ± 9 | -80 ± 3 |
| phosphaethene | FC(F)(F)C1C=C=NCP1 | 77 ± 3 | +10 ± 3 |
| formic acid | N#CCC(OC=O)C(F)(F)F | 150 ± 3 | -61 ± 3 |
| hydrogen fluoride | N=C(F)/C=C/C(F)(F)F | 196 ± 3 | -27 ± 3 |
| trimethylphosphine | C/N=C(/C=C/C(F)(F)F)P(C)C | 308 ± 4 | +5 ± 4 |
| hydrogen bromide | N=C(Br)/C=C/C(F)(F)F | 144 ± 3 | -27 ± 3 |